Computed activation energies (gas phase, electronic energies; ±0.8 kcal/mol)

Start: C[C@H](CO)C(=C=S)[C@@](C)(N)O
1. CC(C#CS)CO.CC(N)=O; Ea = 25 kcal/mol
2. CC(=N)C(=C=S)C(C)CO.O; Ea = 51 kcal/mol  (loss of water)